Computed reactions, easiest found (electronic energies, gas phase; reactants and products apart; closed-shell steps only; from a machine-learned potential)

Reactions of O=C(Cl)C1=C(Cl)C(O)SC1

| product | barrier (eV) | reaction energy (eV) | kind |
|---|---|---|---|
| O=C/C(Cl)=C(\CS)C(=O)Cl | 2.24 ± 0.03 | 0.58 ± 0.03 |  |
| O=C(Cl)C1=CC(O)(Cl)SC1 | 2.79 ± 0.03 | -0.13 ± 0.03 |  |
| O.O=C(Cl)c1cscc1Cl | 2.86 ± 0.03 | -0.33 ± 0.03 | loss of water |
| O=C(Cl)[C@@H]1CS[C@H]2O[C@]21Cl | 3.11 ± 0.03 | 0.52 ± 0.03 |  |

---

Reactions of COC.FB(F)F

| product | barrier (eV) | reaction energy (eV) | kind |
|---|---|---|---|
| COCB(F)F.F | 2.78 ± 0.02 | 1.43 ± 0.02 |  |
| COCF.FBF | 2.85 ± 0.02 | 1.88 ± 0.02 |  |

---

Reactions of CCC(Br)(CC)C(Br)/N=C/N

| product | barrier (eV) | reaction energy (eV) | kind |
|---|---|---|---|
| Br.CCC(CC)=C(Br)/N=C/N | 2.07 ± 0.03 | 0.75 ± 0.03 | loss of hydrogen bromide |
| CCC(Br)(CC)C(Br)NC=N | 2.24 ± 0.03 | 0.05 ± 0.03 | [1,3] hydrogen shift |
| CC[C@@](C)(CBr)[C@@H](Br)/N=C/N | 2.65 ± 0.03 | -0.01 ± 0.03 |  |

---

Reactions of C=C1ON(C)C1(N)Cl

| product | barrier (eV) | reaction energy (eV) | kind |
|---|---|---|---|
| C=C1ON(C)C1=N.Cl | 0.90 ± 0.03 | 0.40 ± 0.02 | loss of hydrogen chloride |

---

Reactions of CCOCC#CO

| product | barrier (eV) | reaction energy (eV) | kind |
|---|---|---|---|
| C=C=CO.CC=O | 1.91 ± 0.01 | -0.17 ± 0.01 | loss of acetaldehyde |
| C=C=C=O.CCO | 2.05 ± 0.01 | 0.04 ± 0.01 | loss of ethanol |
| C=C=C(O)OCC | 2.51 ± 0.01 | -0.58 ± 0.01 | [1,3] shift of a group |
| CCOCC=C=O | 2.68 ± 0.01 | -1.38 ± 0.01 |  |
| CC.O=CC#CO | 3.84 ± 0.01 | 0.14 ± 0.01 | loss of ethane |

---

Reactions of C=CC1CON1.CCCOC=O

| product | barrier (eV) | reaction energy (eV) | kind |
|---|---|---|---|
| C=CC1CON1C=O.CCCO | 1.60 ± 0.04 | 0.13 ± 0.04 |  |
| C=C[C@@H]1CON1[C@@H](O)OCCC | 1.74 ± 0.04 | -0.14 ± 0.04 | addition |
| CCCOC(O)C/C=C1/CON1 | 1.86 ± 0.04 | -0.28 ± 0.04 | addition |

---

Reactions of C=C=C(SCC)[C@@H](C)[C@H](C)Br

| product | barrier (eV) | reaction energy (eV) | kind |
|---|---|---|---|
| C=C.C=CC(=S)[C@@H](C)[C@H](C)Br | 2.01 ± 0.03 | 0.52 ± 0.03 | loss of ethylene |

---

Reactions of C1CC23O[S+]2[C-]13.C=C(S)C(O)Br

| product | barrier (eV) | reaction energy (eV) | kind |
|---|---|---|---|
| O[C@@H](Br)C(=S)C[C@@]12CC[C@@H]1OS2 | 0.46 ± 0.04 | -2.65 ± 0.04 |  |